Calculated reaction energies (electronic energies, gas phase; reactants and products apart; ±0.8 kcal/mol)

C=COC.CP(C)CC(=O)Cl
- COC(Cl)CC(=O)CP(C)C: ΔE -18.9 kcal/mol

* * *

CC(C)CC(=O)Cl.Cl
- CC(C)CC(O)(Cl)Cl: ΔE 2.8 kcal/mol  (addition)

* * *

Br.CC(C)(C)CC(=O)Cl
- CC(C)(C)CC(=O)Br.Cl: ΔE -1.4 kcal/mol
- CC(C)(C)CC(O)(Cl)Br: ΔE 3.0 kcal/mol  (addition)

* * *

CNC.O=C(Cl)CC1CCC1
- CN(C)C(=O)CC1CCC1.Cl: ΔE -13.2 kcal/mol
- CN(C)C(O)(Cl)CC1CCC1: ΔE -8.8 kcal/mol  (addition)
- CCl.CNC(=O)CC1CCC1: ΔE -14.1 kcal/mol
- CC1CCC1.CN(C)C(=O)Cl: ΔE -10.1 kcal/mol
- CNCC(O)(Cl)CC1CCC1: ΔE -11.9 kcal/mol  (addition)